Computed reactions, easiest found (gas phase, electronic energies; relative to separate molecules; machine-learned potential, ±1.1 kcal/mol)

Start: COP1=[O+]OC(=O)C=1[S-].P/C=C/CCS
1. COP1OOC(=O)[C@@H]1S[C@@H](P)/C=C\CS; energy change -27.3 kcal/mol; barrier 8.2 kcal/mol